Calculated reactions, lowest barriers found (electronic energies, gas phase; reactants and products apart; closed-shell steps only)

reaction, barrier, reaction energy (eV)
CSCN=C=[S+]C(C)(C)C>>C=[S+]C/N=C/SC(C)(C)C,1.78 ± 0.03,+0.92 ± 0.03
CC(=N)/C=C/F.N/C=C\C#CO>>CC(=N)C[C@@H](F)[C@H](C#CO)C=N,1.76 ± 0.04,-0.99 ± 0.04
CC(=N)/C=C/F.N/C=C\C#CO>>CC(=N)CC(F)N/C=C\C#CO,2.17 ± 0.04,-1.06 ± 0.04
N#C[C@]1(O)[C@@H]2CC[C@@H]21>>N=C=C(O)C1C=CC1,2.68 ± 0.02,+1.10 ± 0.03
N#C[C@]1(O)[C@@H]2CC[C@@H]21>>N#CC(=O)C1CCC1,2.75 ± 0.03,-0.76 ± 0.02
N#C[C@]1(O)[C@@H]2CC[C@@H]21>>C=CC(O)(C#N)C=C,2.93 ± 0.09,-0.40 ± 0.02
CCN/C(C)=C/OC(C)=O>>C=C.CC(=N)COC(C)=O,2.43 ± 0.03,+0.73 ± 0.03
CCN/C(C)=C/OC(C)=O>>C=C=O.CCNC(C)C=O,3.16 ± 0.03,+1.50 ± 0.03
CCN/C(C)=C/OC(C)=O>>C=C(O)O/C=C(\C)NCC,3.25 ± 0.03,+1.19 ± 0.03
CCN/C(C)=C/OC(C)=O>>C=C=O.CCN/C(C)=C/O,3.36 ± 0.03,+1.77 ± 0.03
CCN/C(C)=C/OC(C)=O>>C.C=N/C(C)=C/OC(C)=O,3.81 ± 0.09,+0.82 ± 0.03
C[C@@H]1CCP(O)[C@]1(C)Cl>>CC[C@@H](C)[C@@](C)(Cl)P=O,2.93 ± 0.03,+0.75 ± 0.03
C[C@@H]1CCP(O)[C@]1(C)Cl>>C[C@@H]1CC=P[C@]1(C)Cl.O,2.96 ± 0.03,+1.42 ± 0.03
C[C@@H]1CCP(O)[C@]1(C)Cl>>C[C@H](CCP=O)[C@@H](C)Cl,3.24 ± 0.03,+0.77 ± 0.03
C[C@@H]1CCP(O)[C@]1(C)Cl>>C[C@H](C/C=P\O)[C@@H](C)Cl,4.25 ± 0.03,+0.78 ± 0.03
C[C@@H]1CCP(O)[C@]1(C)Cl>>C[C@H](C/C=P/O)[C@@H](C)Cl,4.44 ± 0.03,+0.91 ± 0.03
C=C/C(C)=C(\O)F>>C/C=C(/C)C(=O)F,0.91 ± 0.02,-0.93 ± 0.02
C=C/C(C)=C(\O)F>>CC1=CCC1(O)F,2.11 ± 0.02,+0.21 ± 0.02
C=C/C(C)=C(\O)F>>C=CC(C)=C=O.F,2.22 ± 0.02,+0.40 ± 0.02
C=C/C(C)=C(\O)F>>C=CC(C)C(=O)F,2.53 ± 0.02,-0.76 ± 0.02